Easiest reactions found, calculated (gas phase, no zero-point energy; reactants and products apart; closed-shell steps only)

Start: CC1C=C1C(C)(C)CO

| product | reaction energy (kJ/mol) | barrier (kJ/mol) |
|---|---|---|
| C=O.CC(C)=C1CC1C | 23 ± 2 | 166 ± 2 |
| C[C@@H]1C[C@]12OCC2(C)C | -59 ± 2 | 267 ± 2 |
| C=CC(=C)C(C)(C)CO | -116 ± 2 | 319 ± 2 |
| C=O.CC(C)C1=CC1C | 88 ± 2 | 394 ± 2 |

Start: CC[C@@]1(O)C[C@@H]1CPC

| product | reaction energy (kJ/mol) | barrier (kJ/mol) |
|---|---|---|
| CCC(C)(O)/C=C/PC | -39 ± 3 | 315 ± 3 |
| CC.CPCC1CC1=O | 112 ± 3 | 403 ± 3 |

Start: C=C1CC1S.NCN1/C(=N\N)N2N1S2=O

| product | reaction energy (kJ/mol) | barrier (kJ/mol) |
|---|---|---|
| CC1(N/N=C2\N(CN)N3N2S3=O)CC1S | -133 ± 4 | 214 ± 4 |
| CC1(NCN2/C(=N\N)N3N2S3=O)CC1S | -124 ± 4 | 224 ± 4 |

Start: C[C@@H]1[C@@H]2O[C@]12C#CCl

| product | reaction energy (kJ/mol) | barrier (kJ/mol) |
|---|---|---|
| C/C=C(\C#CCl)C=O | -249 ± 2 | 68 ± 2 |
| C/C=C/C(=O)C#CCl | -245 ± 2 | 85 ± 2 |

Start: NN(S)CNO/C=N/O

| product | reaction energy (kJ/mol) | barrier (kJ/mol) |
|---|---|---|
| [NH3+]N([S-])CNO/C=N/O | 67 ± 3 | 125 ± 3 |
| N=CN(N)S.O=CNO | -160 ± 3 | 129 ± 3 |
| NC(O/C=N/O)N(N)S | -177 ± 3 | 269 ± 3 |

Start: C=CC(CCC)C(=C)NCC

| product | reaction energy (kJ/mol) | barrier (kJ/mol) |
|---|---|---|
| C=C.C=CC(CCC)C(C)=N | 78 ± 3 | 241 ± 3 |
| CCCC1=CCCC1NCC | -50 ± 3 | 313 ± 3 |
| C#CNCC.C/C=C\CCC | 187 ± 3 | 344 ± 3 |
| C.C=CC(CCC)C(=C)N=C | 91 ± 3 | 380 ± 9 |

Start: C=C(S)CC(Br)/C=C\N

| product | reaction energy (kJ/mol) | barrier (kJ/mol) |
|---|---|---|
| N[C@@H]1CC(=S)C[C@@H](Br)C1 | -88 ± 3 | 166 ± 3 |
| NC[C@@H]1CC(=S)C[C@@H]1Br | -64 ± 3 | 194 ± 3 |
| NC[C@@H]1CC(=S)C[C@H]1Br | -66 ± 3 | 196 ± 3 |

Start: BN(C)/C(=N\N)C(C)(C)CC

| product | reaction energy (kJ/mol) | barrier (kJ/mol) |
|---|---|---|
| B=NC.CCC(C)(C)/C=N/N | 94 ± 3 | 333 ± 3 |
| BN=C.CCC(C)(C)/C=N/N | 128 ± 3 | 414 ± 3 |

Start: COCC(O)O.OC#CC=S

| product | reaction energy (kJ/mol) | barrier (kJ/mol) |
|---|---|---|
| COCC(O)OSC=C=CO | -42 ± 3 | 231 ± 3 |

Start: Cl[C@@H]1[C@H]2[SiH2][C@H]2N[C@H]1Br

| product | reaction energy (kJ/mol) | barrier (kJ/mol) |
|---|---|---|
| Cl[C@H]1C=[NH+][CH-][C@@H]1[SiH2]Br | -94 ± 2 | 51 ± 2 |
| Br.Cl[C@H]1C=N[C@@H]2[SiH2][C@@H]21 | 57 ± 2 | 63 ± 2 |
| BrC1=C[C@H]2[SiH2][C@H]2N1.Cl | 83 ± 2 | 209 ± 2 |

Start: C=C1NC(Cl)=NS1

| product | reaction energy (kJ/mol) | barrier (kJ/mol) |
|---|---|---|
| Cc1nc(Cl)ns1 | -90 ± 2 | 244 ± 2 |
| S=C1CN=C(Cl)N1 | -63 ± 2 | 273 ± 9 |
| C=C1[N-]C(Cl)=N[SH+]1 | 146 ± 2 | 276 ± 2 |
| C=C=N/C(Cl)=N\S | 135 ± 2 | 334 ± 2 |

Start: C=C1C(CC)CCON1C

| product | reaction energy (kJ/mol) | barrier (kJ/mol) |
|---|---|---|
| CCC(CC=O)/C(C)=N/C | -142 ± 3 | 183 ± 3 |
| C=NC(=C)C(CC)CCO | -83 ± 3 | 236 ± 3 |
| C=C.CC1=CCCON1C | 104 ± 3 | 241 ± 3 |